Isomers, calculated energies in kcal/mol (gas phase, no zero-point energy; best shapes found; ±0.6 kcal/mol)

C/C(=C/F)C(C)(C)[SiH2]N < CC(C)([SiH3])/C(=C\F)CN < CC1(C)[SiH2]C1(CN)CF ≈ CC(C)([SiH3])C1(CF)CN1
0.0, 30.4, 37.6, 37.6

C[C@H]1C=C[C@@H](F)C1 < C/C=C/C=C(\C)F < CC(C)=C/C=C/F
0.0, 10.5, 13.6

NC1CC(=S)OC1=O < OC1=NCCC(=S)O1 < O[C@]12N[C@H]1CC(=S)O2 < O=C(S)CC1NC1=O < O=C1NC1CC(O)=S < O=C(S)CC1N=C1O < O[C@]12N[C@H]1C=C(S)O2 < OC(=S)CC1N=C1O
0.0, 7.7, 31.2, 33.2, 36.3, 40.9, 41.5, 43.1

C/C=C(/NC)C(=O)CC < CCC(=O)/C(CC)=N\C < C/C=C(O)\C(=C/C)NC < C=C/C(NC)=C(\O)CC
0.0, 0.3, 10.9, 14.7

C=C(C)B(N)C=C=C(C)CP < CC(C)=NB1C=C1C(C)CP < CC1=C(CB2NC2(C)C)PC1 < CC(=C=CB1NC1(C)C)CP
0.0, 16.8, 19.4, 34.3

C[C@H]1C(C)(C)C[C@H](O)C1(C)C < CC(C(C)(C)C)C(C)(C)C=O < CC(C)C(C)C(C)(C)CC=O < C=CC(C)(C)CC(O)C(C)C
0.0, 12.4, 13.0, 17.4